Computed reactions and their energies (gas phase, no zero-point energy; relative to separate molecules; from a machine-learned potential, ±1.2 kcal/mol)

reaction, reaction energy (kcal/mol)
C1=CCC=C1.CS(=O)(=O)C1=CC(=O)C=CC1=O -> CS(=O)(=O)[C@@]12C(=O)C=CC(=O)[C@@H]1[C@H]1C=C[C@@H]2C1 | -28.8
C1=CCC=C1.CS(=O)(=O)C1=CC(=O)C=CC1=O -> CS(=O)(O)=C1C(=O)C=CC(=O)C1C1=CCC=C1 | 5.0